Calculated reactions, lowest barriers found (gas phase, no zero-point energy; relative to separate molecules; products apart, ions in contact; closed-shell steps only)

Start: CS.OC1=CCC1
* CSC1(O)CCC1, barrier 164 ± 2 kJ/mol, reaction energy -106 ± 2 kJ/mol


Start: c1cncc(C2CO2)c1
* CC(=O)c1cccnc1, barrier 273 ± 9 kJ/mol, reaction energy -124 ± 3 kJ/mol
* O=CCc1cccnc1, barrier 287 ± 9 kJ/mol, reaction energy -88 ± 3 kJ/mol
* O=C/C=C1/C=CC=NC1, barrier 334 ± 9 kJ/mol, reaction energy +17 ± 3 kJ/mol


Start: C1=C(c2cccs2)CC1.C=CO
* O=CCC1(c2cccs2)CCC1, barrier 118 ± 4 kJ/mol, reaction energy -131 ± 4 kJ/mol
* O[C@@H]1C[C@H]2C=CSC2=C2CC[C@H]21, barrier 132 ± 4 kJ/mol, reaction energy -89 ± 4 kJ/mol
* O[C@@H]1C[C@@]2(C3=CCC3)C=C[C@@H]1S2, barrier 157 ± 4 kJ/mol, reaction energy -11 ± 4 kJ/mol
* O=CC[C@@H]1C=CS[C@H]1C1=CCC1, barrier 172 ± 4 kJ/mol, reaction energy -34 ± 4 kJ/mol
* C=COC1CC/C1=C1/CC=CS1, barrier 225 ± 4 kJ/mol, reaction energy +17 ± 4 kJ/mol
* O/C=C\C1C=CSC1=C1CCC1, barrier 230 ± 4 kJ/mol, reaction energy -24 ± 4 kJ/mol


Start: C[Si](C)(C)c1cccnc1CCl
* C[Si](C)(C)C1=CC=CN/C1=C/Cl, barrier 272 ± 4 kJ/mol, reaction energy +107 ± 4 kJ/mol
* C=C1N=CC(Cl)C=C1[Si](C)(C)C, barrier 280 ± 4 kJ/mol, reaction energy +110 ± 4 kJ/mol
* C[Si](C)(C)C1=CCC=N/C1=C\Cl, barrier 345 ± 4 kJ/mol, reaction energy +115 ± 4 kJ/mol
* C.C[Si](C)=c1cccn/c1=C/Cl, barrier 369 ± 4 kJ/mol, reaction energy +277 ± 4 kJ/mol
* C[Si](C)(C)C1=CCC#[N+][C-]1CCl, barrier 425 ± 4 kJ/mol, reaction energy +340 ± 9 kJ/mol


Start: CCB(N)OC.SN1CCOC1
* CCCOCCN(S)B(N)OC, barrier 295 ± 4 kJ/mol, reaction energy -129 ± 4 kJ/mol
* CCCCN(S)COB(N)OC, barrier 361 ± 4 kJ/mol, reaction energy -176 ± 4 kJ/mol


Start: CC1C(=N)CCC=C1F
* CC1=C(N)CCC=C1F, barrier 277 ± 3 kJ/mol, reaction energy -2 ± 3 kJ/mol
* C[C@@H]1[C@]2(F)C=CC[C@]12N, barrier 340 ± 3 kJ/mol, reaction energy +87 ± 3 kJ/mol
* CC/C(F)=C\CCC#N, barrier 410 ± 3 kJ/mol, reaction energy +14 ± 3 kJ/mol
* CC/C=C(/F)C(C)C#N, barrier 419 ± 3 kJ/mol, reaction energy +28 ± 3 kJ/mol
* C/C=C(\F)CCCC#N, barrier 425 ± 4 kJ/mol, reaction energy +4 ± 3 kJ/mol


Start: C=C1C(ONC)=CC1C=O
* C=C1C(=O)CC1C=O.C=N, barrier 124 ± 3 kJ/mol, reaction energy -125 ± 3 kJ/mol
* CNOC1=C(CC=O)C=C1, barrier 335 ± 3 kJ/mol, reaction energy +154 ± 3 kJ/mol
* CNOC1=C(C)C(C=O)=C1, barrier 348 ± 3 kJ/mol, reaction energy +126 ± 3 kJ/mol


Start: FC1=CCCO1.OC1(Cl)CCC1
* FC1=[O+]CCC1.O=C1CCC1.[Cl-], barrier 111 ± 4 kJ/mol, reaction energy +35 ± 4 kJ/mol
* CCC[C@@](O)(Cl)[C@@H]1CC=C(F)O1, barrier 317 ± 9 kJ/mol, reaction energy -132 ± 4 kJ/mol


Start: BrC1=CCC1.c1ccoc1
* Br[C@@]12CC[C@@H]1[C@H]1C=C[C@@H]2O1, barrier 93 ± 3 kJ/mol, reaction energy -85 ± 3 kJ/mol
* BrC1=CC[C@@H]1[C@@H]1CC=CO1, barrier 160 ± 3 kJ/mol, reaction energy -38 ± 3 kJ/mol
* BrC1=CC[C@@H]1[C@@H]1C=COC1, barrier 182 ± 3 kJ/mol, reaction energy -33 ± 3 kJ/mol
* BrC1=CC[C@@H]1[C@H]1C=COC1, barrier 185 ± 3 kJ/mol, reaction energy -31 ± 3 kJ/mol
* Br[C@@]1([C@H]2C=COC2)C=CC1, barrier 189 ± 3 kJ/mol, reaction energy -32 ± 3 kJ/mol
* BrC1=C(C2C=CCO2)CC1, barrier 203 ± 3 kJ/mol, reaction energy -28 ± 3 kJ/mol
* BrC1=CC[C@@H]1[C@@H]1C=CCO1, barrier 281 ± 3 kJ/mol, reaction energy -25 ± 3 kJ/mol


Start: C=Cc1cccnc1C=C
* C1=c2cccnc2=CCC1, barrier 167 ± 3 kJ/mol, reaction energy -2 ± 3 kJ/mol
* C=C=c1nccc/c1=C/C, barrier 230 ± 3 kJ/mol, reaction energy +153 ± 3 kJ/mol
* C=C[C@@]12C=C[C@H]3CC=C1N32, barrier 437 ± 3 kJ/mol, reaction energy +293 ± 3 kJ/mol


Start: NCc1cccnc1N[N+](=O)[O-]
* NCc1cccnc1/N=[N+](\[O-])O, barrier 171 ± 4 kJ/mol, reaction energy +48 ± 4 kJ/mol
* N=[N+]([O-])Oc1ncccc1CN, barrier 247 ± 4 kJ/mol, reaction energy +62 ± 4 kJ/mol


Start: C#N.C1=C(C2CCC2)CC1
* N=CC1CCC1=C1CCC1, barrier 142 ± 3 kJ/mol, reaction energy -47 ± 3 kJ/mol
* N=CC1CC=C1C1CCC1, barrier 150 ± 3 kJ/mol, reaction energy -46 ± 3 kJ/mol
* N=CC1(C2CCC2)C=CC1, barrier 156 ± 3 kJ/mol, reaction energy -35 ± 3 kJ/mol
* C=NC1CCC1=C1CCC1, barrier 178 ± 3 kJ/mol, reaction energy -15 ± 3 kJ/mol
* C=NC1(C2CCC2)C=CC1, barrier 189 ± 3 kJ/mol, reaction energy -6 ± 3 kJ/mol
* N#C[C@@H]1CC[C@H]1C1CCC1, barrier 274 ± 3 kJ/mol, reaction energy -142 ± 3 kJ/mol